Isomers, calculated energies in kcal/mol (electronic energies, gas phase; best shapes found; machine-learned potential)

| isomer | energy |
|---|---|
| C=C(Cl)C(C)COC | 0.0 |
| C=CC(C)(Cl)COC | 0.2 ± 0.6 |
| C=CC(C)(CCl)OC | 1.2 ± 0.6 |
| COC/C(C)=C\CCl | 1.2 ± 0.6 |

---

| isomer | energy |
|---|---|
| CC(=O)C1CSCO1 | 0.0 |
| CC1OCSCC1=O | 0.4 ± 0.6 |
| C=CC1(O)CSCO1 | 7.3 ± 0.6 |
| CC(O)C1=CSCO1 | 9.6 ± 0.6 |
| C[C@@H]1O[C@]12CSCO2 | 17.8 ± 0.6 |
| CC1O/C1=C\SCO | 39.4 ± 0.6 |

---

| isomer | energy |
|---|---|
| NC(=O)CS/N=C(/Cl)N(N)S | 0.0 |
| N=C(O)CS/N=C(/Cl)N(N)S | 11.8 ± 0.8 |
| N=C(O)CS/N=C(/Cl)N([NH3+])[S-] | 36.2 ± 0.8 |

---

| isomer | energy |
|---|---|
| C[C@H]1[C@H](Br)O[C@@H]2CN21 | 0.0 |
| C[C@@H]([C@@H](O)Br)N1C=C1 | 46.4 ± 0.6 |
| C[C@@H](O)[C@@H](Br)N1C=C1 | 47.8 ± 0.6 |

---

| isomer | energy |
|---|---|
| N#CCNC(=O)CN | 0.0 |
| N#CC/N=C(/O)CN | 15.8 ± 0.6 |
| N=C1CN/C(=C/N)O1 | 22.7 ± 0.6 |
| N#CCN/C(O)=C\N | 24.2 ± 0.6 |
| N=C1CN1C(=O)CN | 41.9 ± 0.6 |

---

| isomer | energy |
|---|---|
| C=C1CSNP1C | 0.0 |
| C=C(C)/P=[N+](/C)[S-] | 25.9 ± 2.1 |
| C=C(C)P(C)#[N+][S-] | 28.4 ± 2.1 |
| C=C(C)/P=[N+](\C)[S-] | 30.3 ± 2.1 |

---

| isomer | energy |
|---|---|
| N#CCCNC(=O)CN | 0.0 |
| N#CCC/N=C(/O)CN | 15.4 ± 0.6 |
| N#CCCN/C(O)=C\N | 27.0 ± 0.6 |
| N#CCCNC1(O)CN1 | 39.4 ± 0.6 |
| NCC1(O)N=C=CCN1 | 62.6 ± 0.7 |

---

| isomer | energy |
|---|---|
| [N-]=[N+]=NCCc1ccc([N+](=O)[O-])cc1 | 0.0 |
| [N-]=[N+]=NCCc1ccc(ON=O)cc1 | 2.5 ± 1.0 |
| N#[N+]/N=C\CC1=CCC(=[N+]([O-])[O-])C=C1 | 67.0 ± 2.2 |

---

| isomer | energy |
|---|---|
| C[SiH](N)C(N)=C=O | 0.0 |
| C[SiH](N)OC#CN | 7.2 ± 0.5 |
| C[Si@@H]1N[C@H](N)[C]O1 | 22.2 ± 0.5 |
| C[SiH](N)O[C]C=N | 29.3 ± 0.5 |

---

| isomer | energy |
|---|---|
| C=C(C=N)C(=O)NCO | 0.0 |
| N=CC1=CC1(O)NCO | 57.5 ± 0.6 |
| [NH-]C=C=C/C(O)=[NH+]/CO | 59.1 ± 0.7 |